Calculated reactions, lowest barriers found (gas phase, electronic energies; products apart)

reaction, barrier, reaction energy (kcal/mol)
CCC(C)(F)C=C=C=NNC>>C=N.CCC(C)(F)/C=C/C#N  30.9 ± 0.8  -37.4 ± 0.8
CCC(C)(F)C=C=C=NNC>>C=C(C=C=C=NNC)CC.F  55.0 ± 0.8  11.8 ± 0.8
CCC(C)(F)C=C=C=NNC>>C/C=C(/C)C=C=C=NNC.F  56.7 ± 0.8  10.7 ± 0.8
CCC(C)(F)C=C=C=NNC>>CCC(C)(F)C=C=[C-]/[NH+]=N\C  65.3 ± 0.8  22.6 ± 0.8
CN1NC1(C)S>>CC(=S)N(C)N  32.5 ± 0.4  -23.8 ± 0.4
CN1NC1(C)S>>C/N=C(/C)NS  45.6 ± 2.0  -27.1 ± 0.4
CN1NC1(C)S>>CC1=NN1C.S  62.9 ± 0.4  27.2 ± 0.4
CN1NC1(C)S>>CNNC(C)=S  63.7 ± 0.5  -24.2 ± 0.4
CN1NC1(C)S>>C=C(S)N(C)N  79.7 ± 0.4  -3.6 ± 0.4